Lowest calculated barriers found (gas phase, electronic energies; reactants and products apart; closed-shell steps only; machine-learned potential)

reaction, barrier, reaction energy (kcal/mol)
N/C=C(/C=S)C(=S)S -> N=CC(=C=S)C=S.S | 48.1 ± 0.6 | 38.3 ± 0.6
N/C=C(/C=S)C(=S)S -> N/C=C1/CSSC1=S | 70.3 ± 2.2 | -13.2 ± 0.6
CCB(O)C(O)OC -> CCB(O)C=O.CO | 45.2 ± 0.6 | 15.2 ± 0.6
CCB(O)C(O)OC -> C=C.COC(O)BO | 50.1 ± 0.6 | 36.4 ± 0.6
C#CCOC#C.COC/N=C/Cl -> C#COCC(=C)C(Cl)/N=C/OC | 35.2 ± 0.8 | -52.4 ± 0.8
C#CCOC#C.COC/N=C/Cl -> C#CCOC(=C)C(Cl)/N=C\OC | 35.5 ± 0.8 | -55.2 ± 0.8
CO[C@]1(S)CCC2=C[C@H]21 -> CO.S=C1CCC2=CC12 | 41.2 ± 0.7 | 12.6 ± 0.7
CO[C@]1(S)CCC2=C[C@H]21 -> CCC1=CC1C(=S)OC | 69.3 ± 0.6 | -22.0 ± 0.6
CC1C=C(CO)CCC1 -> C[C@H]1CCC[C@@H](C=O)C1 | 69.4 ± 0.4 | -10.1 ± 0.4
CC1C=C(CO)CCC1 -> C.OCC1=CCCC=C1 | 83.6 ± 0.4 | 19.4 ± 0.4
CC1C=C(CO)CCC1 -> C=CC(C)CC(=C)CO | 91.6 ± 0.4 | 23.6 ± 0.4
O=NSC1=C=NC(Cl)=NC1 -> C=N/C(Cl)=N\C#CSN=O | 17.5 ± 0.7 | -0.6 ± 0.7
O=NSC1=C=NC(Cl)=NC1 -> C=C(C#N)SN=O.N#CCl | 17.8 ± 0.7 | -21.1 ± 0.7
O=NSC1=C=NC(Cl)=NC1 -> O=NSc1cnc(Cl)nc1 | 52.9 ± 0.7 | -65.6 ± 0.7
C=NC(N)(CO)C(=C)C -> C=C(C)C(=N)CO.C=N | 54.9 ± 0.6 | 14.6 ± 0.6
C=NC(N)(CO)C(=C)C -> C#CC.C/N=C(/N)CO | 67.1 ± 0.6 | 27.2 ± 0.6
C=NC(N)(CO)C(=C)C -> C=NC1(N)COC1(C)C | 67.7 ± 0.7 | 6.2 ± 0.6
C=NC(N)(CO)C(=C)C -> C=NC([NH3+])([CH-]O)C(=C)C | 75.1 ± 0.6 | 68.0 ± 0.6
C=NC(N)(CO)C(=C)C -> C=N[C@]1(N)COC[C@H]1C | 78.8 ± 0.6 | -7.0 ± 0.6
C=NC(N)(CO)C(=C)C -> C=CC.C=NC(=N)CO | 100.3 ± 0.6 | 15.9 ± 0.6
C=C(C#N)CN.O=C=C1CNN1 -> N#CC1(CN)C[NH+]2NCC2=C1[O-] | 13.7 ± 0.8 | -19.9 ± 0.8